Computed reactions and their energies (electronic energies, gas phase; reactants and products apart; closed-shell steps only; machine-learned potential, ±0.6 kcal/mol)

CC#CC1=CC1.Cl
- CC#CC1(Cl)CC1: ΔE -37.9 kcal/mol
- CC(Cl)=C=C1CC1: ΔE -29.1 kcal/mol
- CC=C=C1CC1Cl: ΔE -27.0 kcal/mol
- C=CC#CC(C)Cl: ΔE -45.5 kcal/mol
- CC#C[C@H]1C[C@@H]1Cl: ΔE -39.2 kcal/mol
- C/C=C(/Cl)C1=CC1: ΔE -28.8 kcal/mol
- C/C(Cl)=C\C1=CC1: ΔE -31.2 kcal/mol


C=C(CF)[C@H]1C[C@@H]1C
- C/C=C/C=C(\C)CF: ΔE -11.8 kcal/mol
- C=C(C)/C=C(\C)CF: ΔE -9.0 kcal/mol
- C=C(CF)C/C=C/C: ΔE -6.2 kcal/mol


C=N[C@@H]1C[C@](O)(C=O)C1
- C=N[C@H]1CC(=O)[C@H](O)C1: ΔE -20.3 kcal/mol
- C=NC1C=C(C=O)C1.O: ΔE 21.2 kcal/mol
- C=NC(C)CC(=O)C=O: ΔE -8.8 kcal/mol


CP(C)C1COCO1
- CP(C)/C=C/OCO: ΔE 2.6 kcal/mol
- C=C(OCO)P(C)C: ΔE 3.8 kcal/mol
- CC(OC=O)P(C)C: ΔE -20.0 kcal/mol
- CP(C)CCOC=O: ΔE -19.7 kcal/mol
- CP1CC1COCO: ΔE 9.6 kcal/mol
- C=COCO.C=PC: ΔE 35.6 kcal/mol


C#N.CCC1=CC1
- CCC1=CC1C=N: ΔE -13.2 kcal/mol
- C/C=C1/CC1C=N: ΔE -25.5 kcal/mol
- CCC1(C=N)C=C1: ΔE -9.9 kcal/mol
- C=NC1C=C1CC: ΔE -6.7 kcal/mol
- C=NC1(CC)C=C1: ΔE -2.3 kcal/mol


NCC1=CC1.O=[N+]([O-])O
- NC[C@]12C[C@H]1ON(O)O2: ΔE -31.8 kcal/mol
- C=C(C=O)CN.O=NO: ΔE -69.1 kcal/mol


CC(Br)(C#CS)CO
- Br.CC(=C=C=S)CO: ΔE 13.8 kcal/mol
- CC(Br)(C=C=S)CO: ΔE -15.1 kcal/mol
- CC(=C=C(S)Br)CO: ΔE 2.6 kcal/mol
- Br.C=C(C#CS)CO: ΔE 20.5 kcal/mol
- C=O.CC(Br)=C=CS: ΔE 20.7 kcal/mol
- C/C(CO)=C(\Br)[C]S: ΔE 23.5 kcal/mol
- CC(O)(C#CS)CBr: ΔE -1.2 kcal/mol
- CC1=C(Br)C(S)OC1: ΔE -22.9 kcal/mol
- C=O.CC(Br)C#CS: ΔE 22.8 kcal/mol


C=CC1=CC1.FB(F)F
- C=C[C@]1(F)C[C@H]1B(F)F: ΔE -4.6 kcal/mol
- FC/C=C1/CC1B(F)F: ΔE 4.6 kcal/mol
- C=C[C@]1(B(F)F)C[C@H]1F: ΔE -1.5 kcal/mol
- FCC(B(F)F)C1=CC1: ΔE 23.2 kcal/mol


C/N=C/OC=S
- CN(C=O)C=S: ΔE -24.0 kcal/mol


OC1=CC1.c1ccncc1
- CC=C=O.c1ccncc1: ΔE -42.7 kcal/mol
- O[C@]12C[C@H]1[C@H]1C=C[C@@H]2C=N1: ΔE -25.8 kcal/mol
- O[C@]12C[C@H]1[C@H]1C=C[C@@H]2N=C1: ΔE -26.7 kcal/mol
- O[C@]12C[C@H]1N1C=CC2C=C1: ΔE -4.2 kcal/mol
- OC1=C[C@H]1[C@@H]1CC=CC=N1: ΔE 5.0 kcal/mol
- O=C1C[C@H]1[C@H]1C=CC=NC1: ΔE -14.1 kcal/mol
- OC1=C(C2C=CCN=C2)C1: ΔE 8.1 kcal/mol


CO[C@]1(C)O[C@@](C)(P)SS1
- COC(C)(OC(C)=P)SS: ΔE 17.9 kcal/mol
- C=C1OC(C)(P)SS1.CO: ΔE 23.6 kcal/mol
- C.COC1(C)OC(=P)SS1: ΔE 14.9 kcal/mol


CC(=O)C1=CC1.c1ccoc1
- CC(=O)[C@]12C[C@H]1[C@H]1C=C[C@@H]2O1: ΔE -33.1 kcal/mol
- CC(=O)[C@]12C[C@H]1[C@@H]1C=C[C@H]2O1: ΔE -38.4 kcal/mol
- C[C@]1(C2=CC2)O[C@H]2C=C[C@@H]1O2: ΔE 6.2 kcal/mol
- C/C(O)=C1\CC1c1ccoc1: ΔE -32.2 kcal/mol
- CC(=O)C1=C[C@H]1[C@@H]1C=COC1: ΔE -6.4 kcal/mol
- C=C(OC1C=COC1)C1=CC1: ΔE 10.6 kcal/mol